Calculated relative energies of isomers, eV (gas phase, no zero-point energy; best shapes found; ±0.02 eV)

C=C(C=O)CC(C)CC < C=C(C)CC(C)CC=O < C=C1COCCC(C)C1 < C=C(C)COC/C=C/C < C=CCCOCC(=C)C < C[C@@H]1C[C@H]2COC[C@H]1C2
0.00, 0.11, 0.26, 0.99, 1.03, 3.37

O=C1CCOCN1O < CC1OCN(O)C1=O < C=CC(=O)N(O)CO < O/N=C1/CCOCO1 < O=CCCO/C=N/O < OC1=CCOCN1O
0.00, 0.11, 0.38, 0.55, 0.79, 0.93

C=N/N=C(/C)Cl < C=N/N=C(\C)Cl < CC1(Cl)CN=N1 < CC1=NN(Cl)C1 < CC12CN1N2Cl
0.00, 0.06, 0.55, 1.46, 2.49

NCC(O)(S)N=O < NCC1(O)SN1O < NCC(O)([S-])[NH+]=O
0.00, 0.14, 0.43

C[C@@]12CCCBN1[C@H](Br)C2 < NC(Br)CC1=CBCCC1 < Br[C@@H]1C[C@@]2(CBCCC2)N1
0.00, 0.70, 1.34

C[B-]1(F)COC=[NH+]1 < CB1COC(F)N1 < CB(CO)/N=C\F < CB=NC(F)OC
0.00, 0.71, 1.76, 1.84